Calculated reaction energies (gas phase, no zero-point energy; products apart; closed-shell steps only; ±0.02 eV)

{"reactant": "O=C=CCC(F)F", "reactions_ev": [{"product": "O=C(F)[C@@H]1C[C@@H]1F", "reaction_energy": -0.07}, {"product": "F.O=C=C/C=C/F", "reaction_energy": 0.85, "type": "loss of hydrogen fluoride"}, {"product": "F.O=C=C/C=C\\F", "reaction_energy": 0.76, "type": "loss of hydrogen fluoride"}, {"product": "O=C/C=C\\C(F)F", "reaction_energy": 0.16, "type": "[1,3] hydrogen shift"}, {"product": "O=C1CC1C(F)F", "reaction_energy": 0.91}, {"product": "O=C=CC(F)CF", "reaction_energy": 0.33}, {"product": "OC#CCC(F)F", "reaction_energy": 1.28}]}